Calculated relative energies of isomers, kJ/mol (gas phase, electronic energies; best shapes found; machine-learned potential, ±3 kJ/mol)

| isomer | energy |
|---|---|
| C=NOC(=C)C(C)(C)N | 0 |
| C=NOC1(C)NC1(C)C | 29 |
| C=C(CN=O)C(C)(C)N | 36 |

---

| isomer | energy |
|---|---|
| C/C=C(\Br)C(=O)CC(C)(C)O | 0 |
| C/C=C1/OC(C)(C)CC1(O)Br | 7 |
| CC#CC(O)(Br)CC(C)(C)O | 116 |